Computed reactions, easiest found (electronic energies, gas phase; reactants and products apart; machine-learned potential)

Reactions of C/C=C(/C)O[SiH2]C

| product | barrier (kcal/mol) | reaction energy (kcal/mol) |
|---|---|---|
| C[SiH2]C(C)C(C)=O | 43.9 ± 0.5 | 11.0 ± 0.5 |
| C=CC(C)=O.C[SiH3] | 69.5 ± 0.5 | 43.7 ± 0.5 |
| C/C=C/C.C[SiH]=O | 79.5 ± 0.5 | 27.9 ± 0.5 |
| C=C=CC.C[SiH2]O | 80.8 ± 0.5 | 30.3 ± 0.5 |

Reactions of CN(/C=C/C=O)CF

| product | barrier (kcal/mol) | reaction energy (kcal/mol) |
|---|---|---|
| CN(CF)C1C=CO1 | 38.4 ± 0.6 | 31.0 ± 0.6 |
| CN(C=C=CO)CF | 68.4 ± 0.6 | 30.5 ± 0.6 |
| CN1[C@H](/C=C\O)[C@@H]1F | 79.4 ± 0.6 | 21.8 ± 0.6 |
| C/N=C/C(C=O)CF | 90.3 ± 0.6 | 6.6 ± 0.6 |

Reactions of CC(S)C(=N)S.S=C1SC12CO2

| product | barrier (kcal/mol) | reaction energy (kcal/mol) |
|---|---|---|
| C[C@@H](S)/C(S)=[NH+]/C(=S)[C@]1([S-])CO1 | 10.5 ± 0.8 | -11.0 ± 0.8 |

Reactions of C/C=C(\C)C(O)C#CO

| product | barrier (kcal/mol) | reaction energy (kcal/mol) |
|---|---|---|
| C/C=C(\C)C=C=C=O.O | 46.4 ± 0.4 | -11.9 ± 0.4 |
| C[C@@H]1C(O)=C2[C@H](O)[C@]21C | 53.5 ± 2.0 | 20.9 ± 0.4 |
| C/C=C(\C)C(O)C=C=O | 61.2 ± 0.4 | -31.9 ± 0.4 |
| CC#CC.OC=C=CO | 61.6 ± 0.4 | 22.1 ± 0.4 |

Reactions of C=C1C(OC)=C2NCC12

| product | barrier (kcal/mol) | reaction energy (kcal/mol) |
|---|---|---|
| C=C=C(OC)C1=CCN1 | 26.9 ± 0.7 | -16.8 ± 0.6 |
| C=C1[C@@H]2CN3[C@@H]2[C@@]13OC | 68.6 ± 2.1 | -9.9 ± 0.6 |
| COC1=C(C)C2=C1NC2 | 89.7 ± 0.7 | 28.3 ± 0.6 |

Reactions of CC1=NNN1Cl.SC1=C(Cl)CC1

| product | barrier (kcal/mol) | reaction energy (kcal/mol) |
|---|---|---|
| C[C@@]1([C@@]2(Cl)CCC2=S)NNN1Cl | 22.3 ± 0.9 | -11.3 ± 0.8 |
| C=C1N(Cl)NN1[C@@]1(S)CC[C@@H]1Cl | 40.3 ± 1.0 | -9.9 ± 0.8 |
| C[C@@H]1N(Cl)NN1[C@]1(S)CC=C1Cl | 46.3 ± 0.8 | -7.4 ± 0.8 |